Calculated reactions (gas phase, electronic energies; machine-learned potential)

# CC(O)C(=S)CC=O
→ C[C@@H]1O[C@H](O)CC1=S: Ea = 38.0 ± 0.6 kcal/mol
→ CC(O)/C(S)=C\C=O: Ea = 50.5 ± 0.6 kcal/mol
→ CC(O)C(=S)/C=C/O: Ea = 57.3 ± 0.6 kcal/mol
→ C/C(O)=C1\CCOS1: Ea = 58.7 ± 0.6 kcal/mol
→ C=CC(=S)CC=O.O: Ea = 70.8 ± 0.6 kcal/mol
# C[C@@H](C#N)[C@@](C)(N)O[Si@H](N)O
→ CC(=N)C(C)C#N.N[SiH](O)O: Ea = 47.6 ± 0.8 kcal/mol
→ CC(=N)O[SiH](N)O.CC=C=N: Ea = 55.6 ± 0.8 kcal/mol
→ C=C(N)O[SiH](N)O.CC=C=N: Ea = 66.2 ± 0.8 kcal/mol
→ C=C(O[Si@H](N)O)[C@@H](C)C#N.N: Ea = 77.9 ± 0.8 kcal/mol
→ C[C@H]1C(=N)N[C@@]1(C)O[Si@H](N)O: Ea = 94.6 ± 0.8 kcal/mol
→ CC(=C=N)[C@@](C)(N)O[Si@H](N)O: Ea = 95.9 ± 0.8 kcal/mol
→ C[C@](N)(O[Si@H](N)O)[C@H]1CC1=N: Ea = 117.1 ± 0.8 kcal/mol
# CC/C=C/CC(C)Br
→ Br.C/C=C/C=C/CC: Ea = 51.1 ± 0.6 kcal/mol
→ Br.C=CC/C=C/CC: Ea = 53.4 ± 0.6 kcal/mol
→ C=CBr.C=CCCC: Ea = 64.5 ± 0.6 kcal/mol
→ CC[C@@H]1C[C@H]1[C@H](C)Br: Ea = 74.0 ± 2.1 kcal/mol
→ CC(Br)CCC1CC1: Ea = 85.5 ± 2.1 kcal/mol
# C=NC(=C=CN)C#CF
→ C#N.NC=C=C=C=CF: Ea = 37.5 ± 0.6 kcal/mol
→ C=NC1=C(C=N)C/1=C/F: Ea = 42.7 ± 0.7 kcal/mol
→ C=NC(=C=CF)C#CN: Ea = 51.2 ± 0.7 kcal/mol
→ C/N=C(/C#CF)C1=CN1: Ea = 61.4 ± 0.7 kcal/mol
→ C=NC1=C=C(F)NC=C1: Ea = 82.1 ± 0.6 kcal/mol